Easiest reactions found, calculated (electronic energies, gas phase; relative to separate molecules; from a machine-learned potential, ±0.8 kcal/mol)

product, barrier, reaction energy (kcal/mol)

Reactions of CC(=O)NCF.c1cc[nH]c1
CC(O)(NCF)n1cccc1	47.1	1.5
C/C(=N/CF)OC1CC=CN1	51.9	22.9
CC(=O)N(CF)C1C=CNC1	56.6	7.7
CC(=O)[C@H]1C=CN[C@H]1NCF	62.9	11.6
Reactions of C=CO.CC(=O)OC(=O)CCl
CC(=O)OC(O)(CCl)CC=O	17.6	-22.2
CC(O)(CC=O)OC(=O)CCl	18.4	-18.4
CC(=O)O/C(=C\Cl)OC(C)O	32.1	-6.8
CC(=O)O/C(=C/Cl)OCCO	51.7	7.2
CC(=O)C(O)COC(=O)CCl	52.6	-16.6